Lowest calculated barriers found (gas phase, electronic energies; products apart; closed-shell steps only; from a machine-learned potential, ±0.5 kcal/mol)

# C#CC(C)(N)N=C

| product | barrier (kcal/mol) | reaction energy (kcal/mol) | kind |
|---|---|---|---|
| C#C.C=NC(C)=N | 64.6 | 16.3 | loss of acetylene |
| CC12N=CC[C-]1[NH2+]2 | 64.9 | 22.3 |  |
| C=NC1(C)NC1=C | 91.0 | 3.8 |  |


# BC[C@@]1(N)CN[C@@]1(C)N

| product | barrier (kcal/mol) | reaction energy (kcal/mol) | kind |
|---|---|---|---|
| BCC(N)(CN)C(C)=N | 51.8 | -9.0 |  |
| BCC1(N)CN=C1C.N | 64.7 | 14.9 | loss of ammonia |